Calculated reaction path (gas phase, electronic energies; from a machine-learned potential, ±0.03 eV)

CC1(OCO)C=COC1 → CC1=CCOC1.O=CO (loss of formic acid)

Reactant (Å):
C -0.5 2.0 0.3
C -0.3 0.5 0.1
O 0.5 0.1 1.2
C 1.1 -1.2 1.1
O 2.3 -1.2 0.5
C -1.5 -0.3 -0.0
C -1.4 -1.1 -1.1
O -0.3 -0.9 -1.9
C 0.3 0.3 -1.3
H -1.0 2.1 1.3
H 0.4 2.6 0.3
H -1.2 2.4 -0.4
H 1.2 -1.5 2.1
H 0.5 -1.9 0.5
H 3.0 -0.7 1.0
H -2.3 -0.3 0.7
H -2.1 -1.8 -1.5
H 0.1 1.1 -2.0
H 1.4 0.1 -1.3

Transition state (Å), 1.88 eV above it:
C -0.5 2.2 0.6
C -0.5 0.9 -0.1
O 0.9 -0.1 1.2
C 1.0 -1.4 1.0
O 2.0 -2.0 0.2
C -1.5 -0.1 -0.0
C -1.0 -1.2 -0.8
O -0.0 -0.7 -1.7
C 0.2 0.6 -1.4
H -1.1 2.1 1.5
H 0.5 2.4 1.0
H -0.8 3.0 -0.0
H 0.9 -2.0 1.9
H -0.1 -1.7 0.4
H 2.4 -1.2 -0.3
H -2.2 -0.3 0.8
H -1.4 -2.1 -1.1
H -0.1 1.3 -2.2
H 1.3 0.8 -1.2

Product (Å), at -0.74 eV:
C -1.1 2.4 0.5
C -0.9 1.0 -0.1
O 2.4 -0.5 1.3
C 2.6 -1.7 1.0
O 2.0 -2.3 0.0
C -1.7 -0.0 0.0
C -1.1 -1.2 -0.7
O 0.2 -0.7 -1.2
C 0.3 0.7 -0.9
H -2.1 2.4 1.0
H -0.3 2.7 1.2
H -1.1 3.1 -0.3
H 3.2 -2.3 1.6
H -0.9 -2.1 -0.1
H 1.4 -1.7 -0.5
H -2.7 -0.1 0.5
H -1.7 -1.5 -1.6
H 0.3 1.2 -1.8
H 1.2 0.8 -0.3

Bond lengths, start to saddle to product (Å; atoms in order): C2–O3 1.44, 2.19, 3.94; C4–H14 1.09, 1.23, 3.72; C7–H14 2.63, 1.60, 1.09


O[C@@H]1[C@@H]2CO[C@H](F)[C@]12O → O=C1[C@H](O)CCO[C@@H]1F

Reactant (Å):
O 1.2 1.6 -0.8
C -0.1 1.4 -0.3
C -0.3 0.5 1.0
C 0.9 -0.3 1.3
O 1.0 -1.3 0.4
C 0.2 -1.1 -0.7
F 0.9 -0.9 -1.8
C -0.8 0.0 -0.4
O -2.1 -0.1 -0.8
H 1.3 1.0 -1.5
H -0.8 2.2 -0.4
H -1.0 0.9 1.7
H 1.8 0.3 1.3
H 0.8 -0.7 2.3
H -0.4 -2.1 -0.9
H -2.5 -0.7 -0.3

Transition state (Å), 3.10 eV above it:
O 1.3 1.6 0.3
C 1.3 0.2 0.4
C 0.6 -0.6 -0.7
C -0.5 0.1 -1.5
O -1.7 0.1 -0.6
C -1.3 0.1 0.7
F -1.2 1.4 1.2
C 0.1 -0.5 0.9
O 0.2 -1.7 1.5
H 0.5 2.0 0.7
H 2.2 -0.2 0.7
H 1.3 -1.3 -1.2
H -0.2 1.1 -1.7
H -0.8 -0.4 -2.4
H -2.0 -0.4 1.3
H 0.1 -1.7 0.1

Product (Å), at -0.86 eV:
O 1.6 1.1 0.4
C 1.2 -0.2 0.4
C 0.7 -0.6 -1.0
C -0.6 0.1 -1.4
O -1.6 -0.2 -0.4
C -1.3 0.1 0.9
F -1.2 1.5 1.0
C 0.0 -0.5 1.3
O 0.1 -1.1 2.3
H 0.8 1.7 0.5
H 2.0 -0.8 0.7
H 1.4 -0.3 -1.8
H -0.5 1.2 -1.4
H -1.0 -0.2 -2.3
H -2.1 -0.2 1.6
H 0.5 -1.7 -1.1

Bond lengths, start to saddle to product (Å; atoms in order): C3–C8 1.51, 1.70, 2.45; O9–H16 0.96, 1.37, 3.45; C3–H16 2.83, 1.45, 1.09


CC(C)C(=O)C1(F)CC1 → CC(C)=C(O)C1(F)CC1 ([1,3] hydrogen shift)

Reactant (Å):
C -0.6 -1.9 0.9
C -0.7 -1.2 -0.5
C 0.4 -1.6 -1.4
C -0.8 0.3 -0.3
O -1.7 1.0 -0.7
C 0.4 1.1 0.3
F 1.5 0.3 0.6
C 0.1 2.2 1.2
C 0.7 2.5 -0.1
H -0.7 -3.0 0.7
H 0.4 -1.7 1.3
H -1.4 -1.6 1.5
H -1.7 -1.4 -0.9
H 0.3 -2.7 -1.6
H 1.4 -1.4 -1.0
H 0.3 -1.1 -2.4
H 0.7 2.3 2.1
H -1.0 2.4 1.4
H 0.0 2.9 -0.9
H 1.7 2.7 -0.2

Transition state (Å), 3.09 eV above it:
C 0.1 -2.0 0.8
C -0.3 -1.2 -0.4
C 0.1 -1.8 -1.7
C -0.4 0.2 -0.3
O -1.3 0.7 -1.1
C 0.3 1.1 0.6
F 1.5 0.6 1.1
C -0.4 2.1 1.4
C 0.4 2.6 0.2
H -0.4 -3.0 0.7
H 1.2 -2.2 0.8
H -0.2 -1.5 1.7
H -1.6 -0.5 -1.0
H -0.4 -2.7 -1.9
H 1.2 -1.9 -1.7
H -0.1 -1.1 -2.6
H -0.0 2.3 2.4
H -1.5 2.1 1.3
H -0.2 2.9 -0.7
H 1.3 3.1 0.4

Product (Å), at +0.56 eV:
C 0.9 -1.9 0.6
C 0.2 -1.1 -0.4
C -0.2 -1.9 -1.6
C -0.1 0.2 -0.4
O -0.9 0.8 -1.3
C 0.2 1.2 0.7
F 1.4 0.8 1.4
C -0.8 1.9 1.5
C 0.0 2.6 0.5
H 0.3 -2.8 0.8
H 1.9 -2.2 0.3
H 0.9 -1.3 1.6
H -1.3 0.2 -1.9
H -1.2 -2.5 -1.5
H 0.5 -2.7 -1.8
H -0.3 -1.4 -2.6
H -0.6 2.0 2.5
H -1.8 1.7 1.2
H -0.4 3.0 -0.4
H 0.8 3.3 0.9

Changing bonds at start, saddle and product (Å; atoms numbered as listed): C2–H13 1.09, 1.51, 2.43; O5–H13 2.41, 1.28, 0.96